Calculated relative energies of isomers, kcal/mol (electronic energies, gas phase; best shapes found; machine-learned potential, ±0.6 kcal/mol)

NC1(CC(=S)CF)SCNS1  0.0
NC1(C/C(S)=C\F)SCNS1  2.2
NC1(/C=C(/S)CF)SCNS1  5.5
FC[C@@]1(S)C[C@@]2(N1)SCNS2  7.5
N=C(CC(=S)CF)SNCS  9.7

[BH3-]OC(=[NH2+])Cc1ccc(C#N)cc1  0.0
[BH3-]OC1=[NH+][C@@H]2C=C(C#N)C=C[C@H]2C1  29.3
[BH3-][OH+]/C(N)=C/c1ccc(C#N)cc1  31.5

O=CC1=CN=COC1F  0.0
O=CC1=COC(F)N=C1  2.0
O=CC1=CN=C(F)OC1  5.1
O=CC(C=O)=C/N=C\F  14.0
O=C[C@@H]1[C@H]2N=C(F)O[C@@H]12  17.1
O=CC1=COC(F)=[NH+][CH-]1  52.2

CC(=S)/N=N/C=O  0.0
CC(=S)/N=N\C=O  4.3
CC(=S)N1N=CO1  35.9

C/N=C\CC(O)=C=C=S  0.0
C=NCCC(=S)C#CO  16.9
C=NC/C=C(/S)C#CO  21.2
CN1CC1C(=S)C#CO  29.3
CN1CC12SC2=C=CO  38.1

CC(N)(O)C#CP  0.0
CC(N)=C=C(O)P  2.4
CC([NH3+])(O)C#C[PH-]  34.2
CC1(O)[C-]=C(P)[NH2+]1  52.2